Computed reactant, transition state and product (gas phase, electronic energies; ±0.8 kcal/mol)

C/C=C/C1=C(OCBr)SCC1 → CC(/C=C1/CCSC1=O)CBr ([1,5] shift of a group)

22
reactant, positions in Å
C 1.8 0.0 3.0
C 1.2 0.3 1.7
C 0.9 -0.7 0.8
C 0.3 -0.5 -0.5
C -0.5 0.6 -0.9
O -0.7 1.7 -0.2
C -2.1 2.1 -0.2
Br -3.2 0.9 0.8
S -1.1 0.5 -2.6
C -0.7 -1.3 -2.6
C 0.5 -1.5 -1.6
H 1.2 0.3 3.8
H 2.1 -1.0 3.1
H 2.8 0.6 3.1
H 0.9 1.3 1.4
H 1.2 -1.7 1.0
H -2.1 3.1 0.4
H -2.5 2.2 -1.2
H -0.5 -1.6 -3.6
H -1.6 -1.8 -2.2
H 1.4 -1.3 -2.2
H 0.5 -2.5 -1.3

22
transition state, 42 kcal/mol above the reactant
C 1.8 0.4 2.7
C 1.2 0.6 1.4
C 0.9 -0.5 0.6
C 0.3 -0.5 -0.7
C -0.2 0.7 -1.3
O -0.2 1.9 -0.9
C -2.1 1.8 0.7
Br -2.5 0.0 0.5
S -0.9 0.3 -2.9
C -0.9 -1.4 -2.6
C 0.2 -1.7 -1.6
H 1.1 0.8 3.5
H 2.0 -0.6 3.0
H 2.7 1.0 2.8
H 0.9 1.6 1.0
H 1.2 -1.5 0.9
H -1.6 2.1 1.6
H -2.5 2.5 0.0
H -0.8 -2.0 -3.5
H -1.9 -1.7 -2.1
H 1.2 -1.8 -2.2
H 0.1 -2.6 -1.0

22
product, -28 kcal/mol relative to the reactant
C 1.0 0.4 2.7
C 0.2 0.7 1.4
C 0.5 -0.4 0.4
C 0.3 -0.2 -1.0
C -0.1 1.0 -1.6
O -0.1 2.2 -1.1
C -1.2 0.9 1.7
Br -2.1 -0.7 2.3
S -0.7 0.7 -3.3
C -0.5 -1.1 -3.1
C 0.5 -1.3 -2.0
H 0.9 1.1 3.4
H 0.7 -0.6 3.1
H 2.1 0.3 2.5
H 0.6 1.7 1.0
H 0.7 -1.3 0.7
H -1.4 1.6 2.5
H -1.8 1.2 0.8
H -0.2 -1.5 -4.0
H -1.5 -1.5 -2.8
H 1.5 -1.2 -2.4
H 0.5 -2.3 -1.5

Changing bonds at start, saddle and product (Å; atoms numbered as listed): O6–C7 1.39, 2.42, 3.30; C2–C7 4.15, 3.54, 1.52


C=C1COC(C)(Cl)P1C → C=C1COC(=C)P1C.Cl (loss of hydrogen chloride)

19
reactant, positions in Å
C 1.1 2.5 -0.2
C 0.5 1.4 -0.3
C -1.0 1.3 -0.7
O -1.4 -0.1 -0.6
C -0.3 -0.9 -0.8
C -0.7 -2.3 -0.5
Cl 0.0 -0.9 -2.6
P 1.2 -0.3 -0.0
C 0.7 -0.5 1.7
H 0.7 3.5 -0.3
H 2.2 2.6 0.1
H -1.6 1.9 -0.1
H -1.1 1.6 -1.8
H 0.1 -3.0 -0.7
H -1.6 -2.6 -1.0
H -1.0 -2.4 0.6
H 0.9 -1.5 2.1
H 1.3 0.2 2.4
H -0.4 -0.2 1.9

19
transition state, 37 kcal/mol above the reactant
C 0.9 2.6 0.1
C 0.4 1.4 -0.2
C -0.9 1.2 -1.0
O -1.4 -0.1 -0.7
C -0.6 -1.0 -0.3
C -0.8 -2.4 -0.4
Cl 0.3 -1.3 -3.0
P 1.1 -0.3 0.2
C 0.8 -0.3 2.0
H 0.4 3.5 -0.2
H 1.8 2.6 0.6
H -1.7 1.9 -0.8
H -0.7 1.1 -2.1
H -0.3 -2.2 -1.6
H -1.8 -2.7 -0.6
H -0.2 -3.0 0.1
H 0.9 -1.3 2.4
H 1.5 0.4 2.5
H -0.2 0.1 2.3

19
product, +17 kcal/mol relative to the reactant
C 1.0 2.5 0.1
C 0.4 1.3 -0.2
C -0.9 1.1 -0.9
O -1.5 -0.1 -0.6
C -0.5 -1.1 -0.2
C -0.8 -2.4 -0.3
Cl 0.1 -1.4 -3.6
P 1.0 -0.3 0.4
C 0.6 -0.2 2.2
H 0.5 3.4 -0.3
H 1.9 2.6 0.6
H -1.6 1.9 -0.7
H -0.7 1.1 -2.0
H -0.2 -1.8 -2.4
H -1.7 -2.7 -0.6
H -0.0 -3.1 0.1
H 0.8 -1.2 2.7
H 1.3 0.5 2.7
H -0.4 0.1 2.4

Bond lengths, start to saddle to product (Å; atoms in order): C5–Cl7 1.84, 2.92, 3.50; C6–H14 1.09, 1.24, 2.34; Cl7–H14 2.89, 1.83, 1.29


C#C/C(Cl)=C1\CC=CN=C1C → C=C=C(Cl)c1cccnc1C (hydrogen shift)

19
reactant, positions in Å
C -0.6 3.4 -1.5
C -0.7 2.2 -1.3
C -0.8 0.8 -1.1
Cl -1.8 -0.0 -2.3
C -0.2 0.1 -0.1
C 0.7 0.9 0.8
C 2.0 0.1 1.1
C 2.0 -1.2 0.9
N 0.8 -1.9 0.7
C -0.2 -1.3 0.1
C -1.5 -2.1 -0.1
H -0.6 4.4 -1.7
H 1.0 1.9 0.4
H 0.2 1.1 1.8
H 2.9 0.6 1.4
H 2.8 -1.8 1.1
H -2.4 -1.5 0.1
H -1.5 -3.0 0.6
H -1.6 -2.5 -1.1

19
transition state, 35 kcal/mol above the reactant
C -0.0 2.8 -1.0
C -1.0 2.1 -1.2
C -1.2 0.7 -1.0
Cl -2.2 -0.1 -2.2
C -0.4 0.1 -0.1
C 0.6 1.0 0.6
C 1.8 0.3 1.1
C 1.9 -1.0 1.0
N 0.9 -1.8 0.6
C -0.2 -1.3 0.1
C -1.3 -2.3 -0.2
H 0.2 3.8 -0.7
H 0.9 1.9 -0.5
H 0.2 1.8 1.2
H 2.5 0.9 1.6
H 2.8 -1.5 1.3
H -2.3 -1.9 0.0
H -1.1 -3.2 0.4
H -1.3 -2.6 -1.3

19
product, -30 kcal/mol relative to the reactant
C 0.1 2.7 -2.3
C -0.4 1.8 -1.5
C -1.0 0.9 -0.7
Cl -2.7 0.6 -0.8
C -0.2 0.1 0.3
C 0.4 0.8 1.3
C 1.1 0.0 2.3
C 1.2 -1.3 2.1
N 0.7 -2.0 1.1
C -0.0 -1.3 0.2
C -0.7 -2.1 -0.9
H 0.2 3.7 -2.0
H 0.5 2.4 -3.2
H 0.3 1.8 1.4
H 1.6 0.5 3.1
H 1.8 -1.9 2.8
H -1.7 -2.3 -0.7
H -0.1 -3.0 -1.0
H -0.7 -1.5 -1.9

Bond lengths, start to saddle to product (Å; atoms in order): C6–H13 1.09, 1.39, 4.87; C1–H13 2.92, 1.40, 1.08